Calculated reaction energies (gas phase, no zero-point energy; reactants and products apart; closed-shell steps only)

C=C(C)C/C(=C/C)OO

| product | reaction energy (kcal/mol) |
|---|---|
| C=C(C)CC1(CC)OO1 | -3.0 ± 0.4 |

N#CN=C1C=C1

| product | reaction energy (kcal/mol) |
|---|---|
| C#C.[C-]#[N+]C#N | 24.8 ± 0.4 |
| N=C=NC1=C=C1 | 32.4 ± 0.5 |
| C#C/C=N\C#N | -10.8 ± 0.4 |
| N#CNC1=C=C1 | 24.3 ± 0.5 |

C=C(C)C1(O)C(C)=C1[C]O

| product | reaction energy (kcal/mol) |
|---|---|
| C=C(C)C(=O)/C([C]O)=C/C | -37.3 ± 0.4 |

CC1CC(=O)ON=C1F

| product | reaction energy (kcal/mol) |
|---|---|
| CC1C=C(O)ON=C1F | 16.6 ± 0.6 |
| CC(C=C=O)/C(F)=N\O | 25.8 ± 0.6 |
| C=C/C(F)=N\OC(=C)O | 35.1 ± 0.6 |
| C/C(CC=O)=C(\F)N=O | 39.0 ± 0.6 |

CCC(/C=C(/O)Cl)[SiH2]O

| product | reaction energy (kcal/mol) |
|---|---|
| CCC(C=C=O)[SiH2]O.Cl | 11.4 ± 0.6 |
| CC/C=C\C(O)Cl.O=[SiH2] | 46.3 ± 0.6 |
| CCC(CC(=O)Cl)[SiH2]O | -18.2 ± 0.6 |
| C=C.O[SiH2]/C=C\C(O)Cl | 26.5 ± 0.6 |
| CC[C@@H]1C[C@](O)(Cl)O[SiH2]1 | -13.8 ± 0.6 |

N#C[C@@H](/N=C\N)[C@@H](Cl)N=N

| product | reaction energy (kcal/mol) |
|---|---|
| N#C/C=N/C(N)N/N=C/Cl | 5.3 ± 0.7 |
| N#C/C=N\C(N)N/N=C/Cl | 6.9 ± 0.7 |
| N#C[C@H]1N[C@H](N)NN=C1Cl | -11.8 ± 0.7 |
| C#N.N=C/N=C\C(Cl)N=N | 32.1 ± 0.7 |
| N#C/C=N/C=N.N=NCCl | 30.1 ± 0.7 |
| Cl.N#CC(=C/N=N)/N=C\N | 9.2 ± 0.7 |
| N#CC(/N=C\N)/C(Cl)=N\N | -6.4 ± 0.7 |
| N=N[C@H](Cl)[C@@H]1N=CNC1=N | -8.3 ± 0.7 |

C#CC1CCC(CC)=C1N

| product | reaction energy (kcal/mol) |
|---|---|
| C=C=CCCC(=C=N)CC | 25.2 ± 0.7 |
| C#C[C@@H]1CC[C@@H](CC)C1=N | 0.2 ± 0.7 |
| C.C#CC1CCC(=C)C1=N | 20.5 ± 0.7 |
| C#CCCCC(=C=N)CC | 25.5 ± 0.7 |

C/N=C(N)/C(C)=C\O

| product | reaction energy (kcal/mol) |
|---|---|
| CN/C(N)=C(/C)C=O | -1.8 ± 0.6 |

CC(N)(CSN)C(N)=S

| product | reaction energy (kcal/mol) |
|---|---|
| C[C@@]1(N)CSN[C@@]1(N)S | 5.8 ± 0.6 |
| CC(N)(CSN)C(=N)S | 12.9 ± 0.6 |
| C=C(CSN)C(N)=S.N | 17.7 ± 0.6 |
| C/C(=C\SN)C(N)=S.N | 14.8 ± 0.6 |
| CC(N)CSN.N=C=S | 19.7 ± 0.6 |

CC1=CC(Br)(Br)[C@@H](F)[C@@H]1C

| product | reaction energy (kcal/mol) |
|---|---|
| Br.CC1=C(C)C(F)C(Br)=C1 | 18.9 ± 0.7 |
| C[C@H]1[C@H](F)C(Br)=C[C@@]1(C)Br | -2.2 ± 0.7 |
| C[C@H]1[C@H](F)C(Br)=C[C@]1(C)Br | -1.4 ± 0.7 |
| CC1=CC(Br)(Br)C=C1C.F | 9.4 ± 0.7 |

C[C@@H]1N[C@H]2CN12.O=C=NSC#CN=O

| product | reaction energy (kcal/mol) |
|---|---|
| C[C@H]1N2C[C@@H]2N1[C@H](C#[N+][O-])SN=C=O | -43.6 ± 1.0 |

C=C(C#N)CO.CBC(C)CC

| product | reaction energy (kcal/mol) |
|---|---|
| CC[C@@H](C)B(C)C[C@H](C#N)CO | -33.2 ± 0.8 |
| CC[C@@H](C)BCC[C@H](C#N)CO | -19.7 ± 0.8 |